Calculated reactions, lowest barriers found (electronic energies, gas phase; products apart; closed-shell steps only)

reactant: NCNC1C=NCS1
product: C1N[C@H]2NCS[C@H]2N1
reaction energy: -0.19 ± 0.03 eV
barrier: 2.06 ± 0.02 eV

reactant: NCNC1C=NCS1
product: NC/N=C/C=N\CS
reaction energy: +0.86 ± 0.02 eV
barrier: 2.10 ± 0.03 eV

reactant: NCNC1C=NCS1
product: C=NC1C=NCS1.N
reaction energy: +0.63 ± 0.02 eV
barrier: 2.25 ± 0.02 eV

reactant: NCNC1C=NCS1
product: C1=CSCN1.N=CN
reaction energy: +0.57 ± 0.02 eV
barrier: 2.44 ± 0.02 eV

reactant: NCNC1C=NCS1
product: C=N.NC1C=NCS1
reaction energy: +0.84 ± 0.02 eV
barrier: 2.78 ± 0.02 eV

reactant: C/C(Cl)=C1\C(=O)OC1C
product: CC=C=C(C)Cl.O=C=O
reaction energy: +0.13 ± 0.03 eV
barrier: 2.15 ± 0.03 eV

reactant: C/C(Cl)=C1\C(=O)OC1C
product: C=C(Cl)C1=C(O)OC1C
reaction energy: +1.20 ± 0.03 eV
barrier: 2.18 ± 0.03 eV

reactant: C/C(Cl)=C1\C(=O)OC1C
product: CC(Cl)=C=C=O.CC=O
reaction energy: +1.89 ± 0.03 eV
barrier: 2.68 ± 0.03 eV

reactant: C/C(Cl)=C1\C(=O)OC1C
product: C=C=C1C(=O)OC1C.Cl
reaction energy: +1.49 ± 0.03 eV
barrier: 3.15 ± 0.03 eV

reactant: C/C(Cl)=C1\C(=O)OC1C
product: C[C@H]1OC(=O)[C@@]12C[C@@H]2Cl
reaction energy: +0.59 ± 0.03 eV
barrier: 3.43 ± 0.09 eV

reactant: CN=C=CC(=O)C(C)(C)F
product: CO/C(=C\C#N)C(C)(C)F
reaction energy: -0.30 ± 0.03 eV
barrier: 2.71 ± 0.03 eV

reactant: CN=C=CC(=O)C(C)(C)F
product: C=C(C)C(=O)C=C=NC.F
reaction energy: +0.70 ± 0.03 eV
barrier: 2.98 ± 0.03 eV

reactant: CN=C=CC(=O)C(C)(C)F
product: CN1[C@H]2C(=O)[C@@](C)(F)C[C@H]21
reaction energy: +0.15 ± 0.03 eV
barrier: 3.31 ± 0.03 eV

reactant: CN=C=CC(=O)C(C)(C)F
product: C#CN=C.CC(C)(F)C=O
reaction energy: +2.10 ± 0.03 eV
barrier: 4.00 ± 0.03 eV

reactant: CC1(C)B(C=N)CNCC1=O
product: CC1(C)[B-](C=N)=CNCC1=[OH+]
reaction energy: +1.50 ± 0.03 eV
barrier: 2.17 ± 0.04 eV

reactant: CC1(C)B(C=N)CNCC1=O
product: C[NH+]1CC(=O)C(C)(C)[B-]12C=N2
reaction energy: -0.20 ± 0.03 eV
barrier: 2.57 ± 0.03 eV

reactant: CC1(C)B(C=N)CNCC1=O
product: C=NCB(C=N)C(C)(C)C=O
reaction energy: +0.86 ± 0.03 eV
barrier: 3.64 ± 0.09 eV